Calculated reactions, lowest barriers found (gas phase, electronic energies; products apart; closed-shell steps only; ±0.6 kcal/mol)

# FC1CONCCO1

| product | barrier (kcal/mol) | reaction energy (kcal/mol) |
|---|---|---|
| C1=CONCCO1.F | 54 | 17 |
| N=CCOC(F)CO | 58 | -31 |
| C=C(F)OCC[NH2+][O-] | 61 | 28 |
| C=CNOCC(O)F | 76 | 3 |
| O=CCONCCF | 77 | 5 |
| OCCNO/C=C/F | 82 | 17 |